Easiest reactions found, calculated (gas phase, electronic energies; closed-shell steps only; from a machine-learned potential)

Reactions of CC(=O)c1ccc(C#N)s1
1. C=C(O)c1ccc(C#N)s1; activation energy 287 ± 3 kJ/mol; energy change +50 ± 3 kJ/mol
2. CC(=O)C=C=CC(=S)C#N; activation energy 446 ± 3 kJ/mol; energy change +218 ± 3 kJ/mol

Reactions of Nc1ccc(C2CO2)s1
1. Nc1ccc(CC=O)s1; activation energy 188 ± 9 kJ/mol; energy change -94 ± 3 kJ/mol
2. CC(=O)c1ccc(N)s1; activation energy 261 ± 9 kJ/mol; energy change -145 ± 3 kJ/mol
3. NC1=CC/C(=C\C=O)S1; activation energy 272 ± 9 kJ/mol; energy change -54 ± 3 kJ/mol
4. N=C1C=C[C@H]([C@@H]2CO2)S1; activation energy 420 ± 3 kJ/mol; energy change +20 ± 3 kJ/mol

Reactions of CS(=O)c1cccs1
1. [CH2-][S+](O)c1cccs1; activation energy 212 ± 2 kJ/mol; energy change +116 ± 2 kJ/mol
2. C[S+]1OC2C=C[C-]1S2; activation energy 285 ± 2 kJ/mol; energy change +253 ± 2 kJ/mol
3. CS(=O)S1#CC=CC=1; activation energy 315 ± 3 kJ/mol; energy change +308 ± 2 kJ/mol
4. C=C=CC(=S)S(C)=O; activation energy 445 ± 2 kJ/mol; energy change +183 ± 2 kJ/mol
5. CSC1=CC(C=O)S1; activation energy 447 ± 3 kJ/mol; energy change +46 ± 2 kJ/mol